Lowest calculated barriers found (electronic energies, gas phase; reactants and products apart; closed-shell steps only; from a machine-learned potential, ±0.6 kcal/mol)

Reactant: CN1CCOCN1C
Product: C=NCOCCNC
Barrier: 69.0 kcal/mol
Reaction energy: -5.0 kcal/mol

Reactant: CN1CCOCN1C
Product: C=NCCOCNC
Barrier: 69.5 kcal/mol
Reaction energy: -8.7 kcal/mol

Reactant: CN1CCOCN1C
Product: C=CN(C)N(C)CO
Barrier: 86.6 kcal/mol
Reaction energy: 6.3 kcal/mol

Reactant: C=C1[C@H]2CN[C@@H]12.O=CC1=NCC1
Product: C1=C2C[C@@H](C3=NCC3)O[C@H]2NC1
Barrier: 7.4 kcal/mol
Reaction energy: -67.3 kcal/mol

Reactant: C=C1[C@H]2CN[C@@H]12.O=CC1=NCC1
Product: C=C(C1C=NC1)N1CC/C1=C/O
Barrier: 46.2 kcal/mol
Reaction energy: -38.3 kcal/mol

Reactant: C=C(Cl)CN.CSC(N)C=N
Product: CS[C@@H](N)[C@@H](N)C/C(Cl)=C\N
Barrier: 30.4 kcal/mol
Reaction energy: -23.1 kcal/mol

Reactant: C=C(Cl)CN.CSC(N)C=N
Product: CS/C(N)=C/NC(C)(Cl)CN
Barrier: 35.3 kcal/mol
Reaction energy: -27.4 kcal/mol

Reactant: C=C(Cl)CN.CSC(N)C=N
Product: CSC(N)CNC/C(Cl)=C\N
Barrier: 39.8 kcal/mol
Reaction energy: -17.6 kcal/mol

Reactant: C=C(Cl)CN.CSC(N)C=N
Product: C=C(CN)/N=C\C(N)SC.Cl
Barrier: 46.1 kcal/mol
Reaction energy: -1.6 kcal/mol

Reactant: C=C(Cl)CN.CSC(N)C=N
Product: CS[C@@H](N)/C=N/[C@@](C)(Cl)CN
Barrier: 77.0 kcal/mol
Reaction energy: -26.2 kcal/mol

Reactant: NCC(C#CF)SN
Product: N=S1/C(=C/F)C1CN
Barrier: 36.7 kcal/mol
Reaction energy: 12.7 kcal/mol

Reactant: NCC(C#CF)SN
Product: C=N.NSC=C=CF
Barrier: 44.4 kcal/mol
Reaction energy: 7.1 kcal/mol

Reactant: NCC(C#CF)SN
Product: NCC(F)=C=CSN
Barrier: 60.1 kcal/mol
Reaction energy: -17.1 kcal/mol

Reactant: NCC(C#CF)SN
Product: C=N.NSCC#CF
Barrier: 99.7 kcal/mol
Reaction energy: 24.2 kcal/mol

Reactant: C=N[C@@]1(C[SiH3])S[C@H]1Br
Product: [SiH3]CC1=NCSC1Br
Barrier: 19.4 kcal/mol
Reaction energy: -24.8 kcal/mol

Reactant: C=N[C@@]1(C[SiH3])S[C@H]1Br
Product: [SiH3]C/C(C=S)=N/CBr
Barrier: 24.9 kcal/mol
Reaction energy: -0.3 kcal/mol

Reactant: C=N[C@@]1(C[SiH3])S[C@H]1Br
Product: C=NC(=C)C(Br)S[SiH3]
Barrier: 32.0 kcal/mol
Reaction energy: -9.8 kcal/mol

Reactant: COC1(F)C2=C1C2
Product: F[C@@]12OC[C@]13C[C@H]32
Barrier: 36.9 kcal/mol
Reaction energy: -31.0 kcal/mol

Reactant: COC1(F)C2=C1C2
Product: COC1=C2CC21F
Barrier: 40.0 kcal/mol
Reaction energy: -21.6 kcal/mol

Reactant: COC1(F)C2=C1C2
Product: COC12CC1=C2F
Barrier: 60.0 kcal/mol
Reaction energy: -19.4 kcal/mol